Lowest calculated barriers found (gas phase, no zero-point energy; reactants and products apart; from a machine-learned potential)

N[C@@H](O)[C@@H](Cl)C(=O)F
1. NC=O.O/C(F)=C/Cl; barrier 32.4 ± 0.6 kcal/mol, ΔE 24.6 ± 0.6 kcal/mol
2. N.O=CC(Cl)C(=O)F; barrier 41.5 ± 0.6 kcal/mol, ΔE 16.4 ± 0.6 kcal/mol
3. N=CO.O/C(F)=C/Cl; barrier 41.7 ± 0.6 kcal/mol, ΔE 35.3 ± 0.6 kcal/mol
4. N[C@H]1O[C@](O)(F)[C@@H]1Cl; barrier 57.6 ± 0.6 kcal/mol, ΔE 12.2 ± 0.6 kcal/mol
5. N=CC(Cl)C(=O)F.O; barrier 60.0 ± 0.6 kcal/mol, ΔE 16.0 ± 0.6 kcal/mol
6. O[C@@H]1N[C@@](O)(F)[C@@H]1Cl; barrier 60.7 ± 0.6 kcal/mol, ΔE 14.8 ± 0.6 kcal/mol
7. F.NC(O)C(Cl)=C=O; barrier 65.0 ± 0.6 kcal/mol, ΔE 35.0 ± 0.6 kcal/mol


CC(F)(CO)C(=N)CCl
1. C/C(F)=C(\N)CCl.C=O; barrier 38.7 ± 0.6 kcal/mol, ΔE 27.8 ± 0.6 kcal/mol
2. C/C(F)=C(/N)CCl.C=O; barrier 43.7 ± 0.6 kcal/mol, ΔE 25.8 ± 0.6 kcal/mol
3. C=C(CO)C(=N)CCl.F; barrier 64.1 ± 0.6 kcal/mol, ΔE 17.7 ± 0.6 kcal/mol
4. C/C(=C/O)C(=N)CCl.F; barrier 72.8 ± 0.6 kcal/mol, ΔE 14.7 ± 0.6 kcal/mol
5. CC(F)(CO)/C(N)=C\Cl; barrier 91.7 ± 0.6 kcal/mol, ΔE 8.1 ± 0.6 kcal/mol
6. CC(F)(C#N)CO.CCl; barrier 104.3 ± 0.7 kcal/mol, ΔE 13.6 ± 0.6 kcal/mol


CSCC(=O)N=[N+]=[N-].[CH2-][S+](C)C
1. CSC/C([O-])=N/N=N\C[S+](C)C; barrier 5.8 ± 0.9 kcal/mol, ΔE -22.1 ± 0.8 kcal/mol


N=C([SiH3])PN.[C-]#[N+]C(=O)OCl
1. N=C([SiH2]OCl)PN.[C-]#[N+]C=O; barrier 42.1 ± 0.8 kcal/mol, ΔE -24.4 ± 0.8 kcal/mol
2. Cl.[C-]#[N+]C(=O)O[SiH2]C(=N)PN; barrier 43.7 ± 2.1 kcal/mol, ΔE -85.6 ± 0.8 kcal/mol